Isomers, calculated energies in kcal/mol (gas phase, no zero-point energy; best shapes found)

| isomer | energy |
|---|---|
| NC(=O)C1CCCOC1=O | 0.0 |
| N/C(O)=C1/CCCOC1=O | 11.1 ± 0.7 |
| N=C(O)C1CCCOC1=O | 12.2 ± 0.7 |
| C=CCC(C(=N)O)C(=O)O | 23.6 ± 0.7 |
| N=C(O)C(C=O)CCC=O | 35.3 ± 0.7 |
| OC1=N[C@]2(O)OCCC[C@H]12 | 39.8 ± 0.7 |
| O=C1N=C(O)C1CCCO | 42.6 ± 0.7 |

| isomer | energy |
|---|---|
| C=N/C(O)=C(/N)C#CCl | 0.0 |
| C=[NH+]/C([O-])=C(/N)C#CCl | 8.7 ± 2.1 |
| N/C(C#CCl)=C1/NCO1 | 19.3 ± 0.6 |